Isomers, calculated energies in kcal/mol (gas phase, no zero-point energy; best shapes found; machine-learned potential, ±0.6 kcal/mol)

isomer,energy
C/C(=N/O)C(=O)F,0.0
C/C([NH+]=O)=C(\[O-])F,1.0
CC(N=O)C(=O)F,14.5
CC1=NOC1(O)F,19.7
C/C(N=O)=C(/O)F,22.0
C/C=C(/F)ON=O,42.7

---

isomer,energy
C=C(O)/C(O)=C/CS,0.0
O[C@@H]1[C@H]2CS[C@]1(O)C2,1.3
O[C@@H]1C[C@H]2CS[C@]21O,8.4
CC(CS)C(O)=C=O,9.1
OC1=C(O)C(CS)C1,10.1
O=C=C(O)CCCS,11.0
O[C][C@@H]1CS[C@@H](O)C1,36.1

---

isomer,energy
C/[O+]=C(\O)CS(C)(=O)=O,0.0
COC(=O)CS(C)(=O)=[OH+],1.6
CO/C(O)=C/S(C)(=O)=[OH+],13.4
C=S(=O)(O)C/C(O)=[O+]/C,40.9

---

isomer,energy
CCSC(C)(C=C=N)P(C)O,0.0
CP(O)[C@@]1(C)SCC[C@@H]1[C]N,6.5
CCSC(C)(C#CN)P(C)O,9.9